Calculated start, saddle point and product (gas phase, electronic energies; machine-learned potential, ±0.8 kcal/mol)

C=C(C)[C@H](OC)[C@@](C)(N)Br → C=C(C)C(OC)C(C)=[NH2+].[Br-] (dissociation)

Start (Å)
C -1.40 -1.22 0.95
C -0.27 -1.22 0.24
C 0.38 -2.49 -0.21
C 0.46 0.09 -0.04
O 0.44 0.94 1.08
C 1.25 0.48 2.14
C -0.10 0.95 -1.19
C -1.50 1.48 -0.95
N 0.79 1.99 -1.48
Br -0.26 -0.30 -2.81
H -1.91 -2.14 1.19
H -1.83 -0.30 1.33
H 1.39 -2.56 0.20
H -0.19 -3.36 0.12
H 0.48 -2.52 -1.30
H 1.50 -0.15 -0.30
H 2.28 0.35 1.81
H 1.22 1.23 2.92
H 0.88 -0.47 2.54
H -1.48 2.09 -0.05
H -2.21 0.67 -0.84
H -1.80 2.09 -1.80
H 0.46 2.59 -2.22
H 1.72 1.67 -1.70

Saddle point (Å), 16.9 kcal/mol above the start
C -1.34 -1.02 1.23
C -0.31 -1.08 0.39
C 0.18 -2.36 -0.22
C 0.48 0.18 0.08
O 0.58 1.07 1.18
C 1.43 0.56 2.20
C -0.15 1.09 -0.96
C -1.60 1.33 -1.00
N 0.64 1.76 -1.72
Br 0.59 -0.70 -3.38
H -1.90 -1.91 1.49
H -1.64 -0.09 1.70
H 1.20 -2.56 0.13
H -0.45 -3.19 0.08
H 0.22 -2.28 -1.30
H 1.47 -0.10 -0.28
H 2.44 0.39 1.81
H 1.47 1.31 2.98
H 1.04 -0.37 2.61
H -1.96 1.58 -0.00
H -2.08 0.40 -1.30
H -1.86 2.11 -1.71
H 0.26 2.32 -2.47
H 1.59 1.44 -1.85

Product (Å), 1.4 kcal/mol from the start
C -1.27 -1.34 1.26
C -0.41 -1.13 0.27
C -0.12 -2.13 -0.81
C 0.37 0.18 0.19
O 0.27 0.97 1.34
C 1.23 0.59 2.32
C -0.22 1.00 -0.93
C -1.44 1.80 -0.67
N 0.36 0.98 -2.07
Br 3.03 -0.44 -2.19
H -1.81 -2.27 1.34
H -1.43 -0.59 2.02
H 0.95 -2.33 -0.88
H -0.65 -3.06 -0.62
H -0.42 -1.76 -1.79
H 1.41 -0.05 -0.07
H 2.24 0.71 1.94
H 1.08 1.25 3.17
H 1.08 -0.44 2.64
H -1.22 2.52 0.11
H -2.22 1.14 -0.29
H -1.79 2.31 -1.57
H -0.03 1.50 -2.84
H 1.32 0.44 -2.21

Changing bonds at start, saddle and product (Å; atoms numbered as listed): C7–Br10 2.05, 3.09, 3.76